Reactions found by calculation (gas phase, no zero-point energy; relative to separate molecules; from a machine-learned potential)

reactant: CC1P[C:2](=O)[O:1]1.OC1CP1[OH:3]
product: C[C@@H](P[C:2](=O)[O:3]P1C[C@H]1O)[OH:1]
bonds: broken O1–C2, O3–H4; formed O1–H4, C2–O3
barrier: 35.7 ± 0.8 kcal/mol
reaction energy: -17.2 ± 0.8 kcal/mol

reactant: CC1O[C:1](=O)[PH:2]1.OP1CC1[OH:3]
product: C[C@H](O[CH:1]=O)[PH:2][O:3][C@@H]1CP1O
bonds: broken C1–P2, O3–H4; formed C1–H4, P2–O3
barrier: 42.5 ± 0.8 kcal/mol
reaction energy: -21.2 ± 0.8 kcal/mol

reactant: CC1P[C:2](=O)[O:1]1.O[CH:3]1[CH2:4][P:5]1O
product: CC1P[C:2](=O)[CH2:4][P:5](O)(=[CH:3]O)[O:1]1
bonds: broken O1–C2, C3–C4; formed O1–P5, C2–C4
barrier: 45.4 ± 0.8 kcal/mol
reaction energy: -17.6 ± 0.8 kcal/mol

reactant: C#C[C:1]1([SH:2])C(=[S:4])[CH2:3]1
product: C#C[C:1](C(=[CH2:3])[SH:4])=[S:2]
bonds: broken C1–C3, S2–H5; formed S4–H5
barrier: 14.1 ± 0.5 kcal/mol
reaction energy: -23.0 ± 0.6 kcal/mol

reactant: C#C[C:1]1(S)C(=S)[CH2:2]1
product: C#C[C:1](=[SH+])C([S-])=[CH2:2]
bonds: broken C1–C2
barrier: 15.5 ± 0.5 kcal/mol
reaction energy: +6.4 ± 2.1 kcal/mol

reactant: C#C[C:1]1(S)C(=[S:3])[CH2:2]1
product: C#C[C:1]1(S)C(=[CH2:2])[S:3]1
bonds: broken C1–C2; formed C1–S3
barrier: 18.8 ± 0.5 kcal/mol
reaction energy: -7.9 ± 0.5 kcal/mol

reactant: C#CC1([SH:1])C[C:2]1=[S:3]
product: C#C[C@@]12C[C@@:2]1([SH:3])[S:1]2
bonds: broken S1–H4; formed S1–C2, S3–H4
barrier: 43.8 ± 0.5 kcal/mol
reaction energy: +4.0 ± 0.5 kcal/mol

reactant: CC(C[CH+][C@@H:1]1C[C@H:2]1C)=[O:3]
product: CC1=[O+:3][CH:2](C)C[CH:1]=CC1
bonds: broken C1–C2; formed C2–O3
barrier: 11.6 ± 0.4 kcal/mol
reaction energy: -21.2 ± 0.4 kcal/mol

reactant: CC(C[CH+][C@H:1]1[C@H](C)[CH2:2]1)=[O:3]
product: CC1=[O+:3][CH2:2]C(C)[CH:1]=CC1
bonds: broken C1–C2; formed C2–O3
barrier: 20.6 ± 0.4 kcal/mol
reaction energy: -17.2 ± 0.4 kcal/mol

reactant: CC(C[CH+][C@@H:1]1C[C@H:2]1C)=[O:3]
product: CC1=[O+:3][C:1](C[CH2:2]C)=CC1
bonds: broken C1–C2, C1–H4; formed C1–O3, C2–H4
barrier: 33.4 ± 0.4 kcal/mol
reaction energy: -21.1 ± 0.4 kcal/mol

reactant: C#C/[C:3](C)=N/[OH:4].C/[CH:1]=[C:2](\Br)ON
product: C#C[C@@:3](C)(N=[O:4])[C@:2](Br)(ON)[CH2:1]C
bonds: broken O4–H5; formed C1–H5, C2–C3
barrier: 31.5 ± 0.8 kcal/mol
reaction energy: -7.3 ± 0.8 kcal/mol

reactant: C/C(C#[CH:3])=[N:4]\O.C/[CH:1]=[C:2](\Br)ON
product: CC1=C=[CH:3][C@:2](Br)(ON)[C@@H:1](C)[N:4]1O
bonds: formed C1–N4, C2–C3
barrier: 33.8 ± 0.9 kcal/mol
reaction energy: -9.6 ± 0.8 kcal/mol

reactant: C#C/C([CH3:3])=[N:4]/O.C/[CH:1]=[C:2](\Br)ON
product: C#CC(=[CH2:3])[N:4](O)[C:2](Br)(ON)[CH2:1]C
bonds: broken C3–H5; formed C1–H5, C2–N4
barrier: 49.2 ± 2.2 kcal/mol
reaction energy: -9.4 ± 0.8 kcal/mol